Lowest calculated barriers found (electronic energies, gas phase; relative to separate molecules; ±0.6 kcal/mol)

**N.NC(=O)/C=C\C=O**
  NC(=O)C(N)/C=C\O   barrier 14.2 kcal/mol; energy change -14.2 kcal/mol  (addition)
  N/C(O)=C/C(N)C=O   barrier 18.1 kcal/mol; energy change +0.1 kcal/mol  (addition)
  NC(=O)/C=C\C(N)O   barrier 28.8 kcal/mol; energy change -13.0 kcal/mol  (addition)
  NC(N)(O)/C=C\C=O   barrier 45.6 kcal/mol; energy change +5.8 kcal/mol  (addition)